Computed reactions and barriers (electronic energies, gas phase; products apart; machine-learned potential)

CO[C:1](CNC(C)=O)([OH:2])[OH:3]>>CO[C:1](CNC(C)=O)=[O:2].[OH2:3]
broken C1–O3, O2–H4; formed O3–H4
energy change +0.9 ± 0.7 kcal/mol, activation energy 38.9 ± 0.7 kcal/mol

CC(=O)NC[C:1](O)([OH:2])[O:3]C>>CC(=O)NC[C:1](O)=[O:2].C[OH:3]
broken C1–O3, O2–H4; formed O3–H4
energy change +5.5 ± 0.7 kcal/mol, activation energy 40.5 ± 0.7 kcal/mol

COC(O)(CN[C:2](C)=[O:3])[OH:1]>>CO[C@@]1(O)CN[C@:2](C)([OH:3])[O:1]1
broken O1–H4; formed O1–C2, O3–H4
energy change +15.5 ± 0.7 kcal/mol, activation energy 40.7 ± 0.7 kcal/mol

COC(O)(O)C[NH:1]C(C)=[O:2]>>COC(O)(O)C/[N:1]=C(\C)[OH:2]
broken N1–H3; formed O2–H3
energy change +17.1 ± 0.7 kcal/mol, activation energy 51.5 ± 0.7 kcal/mol

COC(O)(O)C[NH:1][C:2](=O)[CH3:3]>>COC(O)(O)C[N:1]=[C:2]=O.[CH4:3]
broken N1–H4, C2–C3; formed C3–H4
energy change +20.4 ± 0.7 kcal/mol, activation energy 91.5 ± 0.7 kcal/mol

C[C:1](O)([OH:2])[S:3](C)(=O)=[O:4]>>C[C:1](O)=[O:2].C[S:3](=O)[OH:4]
broken C1–S3, O2–H5; formed O4–H5
energy change +1.9 ± 0.6 kcal/mol, activation energy 19.9 ± 0.6 kcal/mol

CS(=O)(=O)[C:1](C)([OH:2])[OH:3]>>CS(=O)(=O)[C:1](C)=[O:2].[OH2:3]
broken C1–O3, O2–H4; formed O3–H4
energy change +12.0 ± 0.6 kcal/mol, activation energy 43.3 ± 0.6 kcal/mol

CC(O)(O)S(=O)([CH3:1])=[O:2]>>CC(O)(O)S(=O)(=[CH2:1])[OH:2]
broken C1–H3; formed O2–H3
energy change +45.5 ± 0.6 kcal/mol, activation energy 64.0 ± 0.6 kcal/mol

CS(=O)(=O)[C:1](O)([OH:2])[CH3:3]>>CS(=O)(=O)[C:1](O)=[CH2:3].[OH2:2]
broken C1–O2, C3–H4; formed O2–H4
energy change +21.5 ± 0.6 kcal/mol, activation energy 72.4 ± 0.6 kcal/mol

C#CCC[C:1](O)([OH:2])[N+:3](=O)[O-:4]>>C#CCC[C:1](O)=[O:2].O=[N:3][OH:4]
broken C1–N3, O2–H5; formed O4–H5
energy change -4.9 ± 0.7 kcal/mol, activation energy 15.0 ± 0.7 kcal/mol

C#C[CH2:3]CC(O)(O)[N+](=[O:1])[O-:2]>>C#C[CH:3]1CC(O)(O)N([OH:2])[O:1]1
broken C3–H4; formed O1–C3, O2–H4
energy change +8.6 ± 0.7 kcal/mol, activation energy 56.1 ± 2.1 kcal/mol